Calculated reactions, lowest barriers found (gas phase, electronic energies; products apart, ions in contact; closed-shell steps only)

C=NOC(Br)OC

| product | barrier (kcal/mol) | reaction energy (kcal/mol) | kind |
|---|---|---|---|
| C=NBr.COC=O | 44 ± 2 | -16 ± 1 |  |
| C=NOC=O.CBr | 58 ± 1 | -5 ± 1 | loss of bromomethane |
| C=NOC.O=CBr | 73 ± 1 | +6 ± 1 |  |

[CH2+]/C(C)=C\COC

| product | barrier (kcal/mol) | reaction energy (kcal/mol) | kind |
|---|---|---|---|
| CC1=CC[O+](C)C1 | 10 ± 1 | -24 ± 1 | ring closure (ring of 5) |
| C=[O+]C[C@H]1C[C@@H]1C | 20 ± 1 | -2 ± 1 |  |
| C=[O+]CCC(=C)C | 36 ± 1 | -6 ± 1 | [1,4] hydrogen shift |

[OH2+]/N=C(/Cc1ccc(F)cc1)C(F)(F)F

| product | barrier (kcal/mol) | reaction energy (kcal/mol) | kind |
|---|---|---|---|
| F.[OH+]=NC(Cc1ccc(F)cc1)=C(F)F | 18 ± 1 | +11 ± 1 | loss of hydrogen fluoride |
| O/[NH+]=C(/Cc1ccc(F)cc1)C(F)(F)F | 36 ± 1 | -25 ± 1 | [1,2] hydrogen shift |

C/C=C\C1=C(C)CCC1

| product | barrier (kcal/mol) | reaction energy (kcal/mol) | kind |
|---|---|---|---|
| C=C1CCC/C1=C/CC | 41 ± 1 | +5 ± 1 | [1,5] hydrogen shift |
| C[C@H]1C=C2CCC[C@]21C | 54 ± 1 | +22 ± 1 | ring closure (ring of 4) |
| C=C[C@H]1[C@@H]2CCC[C@]12C | 71 ± 2 | +10 ± 1 |  |
| C/C=C\[C@H]1[C@@H]2CC[C@]12C | 83 ± 2 | +33 ± 1 |  |

[OH2+]/N=C/CC1CCC1

| product | barrier (kcal/mol) | reaction energy (kcal/mol) | kind |
|---|---|---|---|
| C#[N+]CC1CCC1.O | 5 ± 1 | -49 ± 1 | loss of water |
| N=CCC1C[CH+]C1.O | 15 ± 1 | -6 ± 1 | loss of water |
| O/[NH+]=C/CC1CCC1 | 34 ± 1 | -24 ± 1 | [1,2] hydrogen shift |

C/C(CC#N)=N\[OH2+]

| product | barrier (kcal/mol) | reaction energy (kcal/mol) | kind |
|---|---|---|---|
| CC#[N+]CC#N.O | 9 ± 1 | -46 ± 1 | loss of water |
| CC1=[NH+]C1C#N.O | 25 ± 1 | -25 ± 1 | loss of water |
| C/C(CC#[NH+])=N\O | 32 ± 1 | -15 ± 1 | [1,6] hydrogen shift |
| C/C(CC#N)=[NH+]\O | 34 ± 1 | -29 ± 1 | [1,2] hydrogen shift |

C=C[C@H]([Se]C)[C@H]1CO1

| product | barrier (kcal/mol) | reaction energy (kcal/mol) | kind |
|---|---|---|---|
| C=C/C(=C/CO)[Se]C | 60 ± 1 | -12 ± 1 |  |
| C=CC([Se]C)C(C)=O | 63 ± 2 | -30 ± 1 |  |

C=C=CC(O)(CC)CBr

| product | barrier (kcal/mol) | reaction energy (kcal/mol) | kind |
|---|---|---|---|
| C#CC.CCC(=O)CBr | 45 ± 1 | +13 ± 1 |  |
| C=C=C/C(=C\Br)CC.O | 72 ± 1 | +13 ± 1 | loss of water |
| C=C=C.CCC(=O)CBr | 81 ± 1 | +14 ± 1 |  |
| C=C=CC(=O)CC.CBr | 88 ± 1 | +9 ± 1 | loss of bromomethane |
| C=C=CC(=O)CBr.CC | 91 ± 1 | +11 ± 1 | loss of ethane |